[R]C(=N)C[SiH3] ([1,3] hydrogen shift): computed barriers against R (electronic energies, gas phase; closed-shell steps only; lowest routes found; ±0.018 eV)

R = cyano: N#CC(=N)C[SiH3] → N#C/C(N)=C/[SiH3]

| R | barrier (eV) | reaction energy (eV) |
|---|---|---|
| amino | 2.45 | +0.20 |
| ethyl | 2.56 | +0.04 |
| H | 2.59 | -0.01 |
| isopropenyl | 2.61 | +0.04 |
| cyano | 2.65 | -0.03 |